Loss of acetic acid: 9 computed examples (gas phase, electronic energies; products apart; closed-shell steps only; machine-learned potential, ±0.6 kcal/mol)

reaction energy in kcal/mol
CC(=O)OC(O)S>>CC(=O)O.O=CS  3
CC(=O)OC(O)S>>CC(=O)O.OC=S  4
C[BH-](C)[NH+]1CC1OC(C)=O>>CC(=O)O.C[BH-](C)[NH+]1C=C1  52
O=C(O)CC(O)S>>CC(=O)O.OC=S  10
CSCOC(=N)CC(=O)O>>CC(=O)O.CSCOC#N  23
COC(=N)CC(=O)O>>CC(=O)O.COC#N  26
N=C(CC(=O)O)OC[SiH3]>>CC(=O)O.N#COC[SiH3]  26
CCCOC(=N)CC(=O)O>>CC(=O)O.CCCOC#N  24
N#CCCOC(=N)CC(=O)O>>CC(=O)O.N#CCCOC#N  28